Isomers by computed energy, kcal/mol (electronic energies, gas phase; best shapes found; from a machine-learned potential, ±0.7 kcal/mol)

| isomer | energy |
|---|---|
| CC(CO)COP(=O)(O)O | 0.0 |
| COP(=O)(O)OCCCO | 13.2 |
| C[OH+]P(=O)([O-])OCCCO | 44.2 |

| isomer | energy |
|---|---|
| CC#CCC(=O)/C=C(/[O-])CC(F)(F)F | 0.0 |
| CC#C/C=C(/[O-])CC(=O)CC(F)(F)F | 8.2 |
| CC1=[C-]CC(=O)C1C(=O)CC(F)(F)F | 20.1 |
| C/[C-]=C1/CC(=O)C1C(=O)CC(F)(F)F | 45.7 |

| isomer | energy |
|---|---|
| C=C1CC(Cl)(CC)NS1 | 0.0 |
| CC/C(Cl)=N\CC(C)=S | 4.3 |
| C=C(C)S/N=C(\Cl)CC | 5.0 |
| C=C(C)SN/C(Cl)=C/C | 16.8 |

| isomer | energy |
|---|---|
| C=C(OC)C(C)(C)CBr | 0.0 |
| CO/C(=C\Br)C(C)(C)C | 7.1 |
| CO/C(=C\Br)CC(C)C | 8.5 |
| COC1(CBr)CC1(C)C | 11.9 |
| COC1(C(C)(C)Br)CC1 | 12.6 |

| isomer | energy |
|---|---|
| CC/C(=C\C(=O)SC)OC | 0.0 |
| CC/C(OC)=C(/C)C(O)=S | 8.6 |
| CCC(=C=C(O)SC)OC | 36.2 |

| isomer | energy |
|---|---|
| C=COC(C=C)(C=C=N)OC | 0.0 |
| C=COC(C#CN)(C=C)OC | 14.7 |
| C=CO[C@]1(OC)C(=C=N)[C@@H]1C | 15.6 |